Lowest calculated barriers found (gas phase, no zero-point energy; products apart)

**CS/C(CF)=C(/N)CCN**

| product | barrier (kcal/mol) | reaction energy (kcal/mol) |
|---|---|---|
| C=C(SC)C(=N)CCN.F | 26.9 ± 0.7 | +9.4 ± 0.7 |
| C=C(N)C(CF)SC.C=N | 50.5 ± 0.7 | +26.2 ± 0.7 |
| CS/C(CF)=C(/N)[CH-]C[NH3+] | 58.3 ± 0.7 | +41.4 ± 0.7 |
| C.NC/C=C(/N)C(=S)CF | 67.0 ± 2.1 | +22.9 ± 0.7 |
| C.N=C(CCN)C(=S)CF | 85.4 ± 0.7 | +18.5 ± 0.7 |